Calculated reactions, lowest barriers found (gas phase, no zero-point energy; products apart, ions in contact; ±2 kJ/mol)

From CC(=O)C[N+]#N
→ CCC#[O+].N#N: ΔE = -153 kJ/mol   activation energy 94 kJ/mol
→ CC1=[O+]C1.N#N: ΔE = +6 kJ/mol   activation energy 113 kJ/mol
→ C/C(O)=C\[N+]#N: ΔE = -22 kJ/mol   activation energy 208 kJ/mol
→ C=C(O)C[N+]#N: ΔE = +25 kJ/mol   activation energy 310 kJ/mol
From C#CCCOB(O)O
→ C=C=CB(O)O.C=O: ΔE = +159 kJ/mol   activation energy 212 kJ/mol
→ C#CC=C.OB(O)O: ΔE = +85 kJ/mol   activation energy 290 kJ/mol
→ C#CCC=O.OBO: ΔE = +204 kJ/mol   activation energy 312 kJ/mol
→ C=C=CCOB(O)O: ΔE = +6 kJ/mol   activation energy 320 kJ/mol
→ OB(O)C1=COCC1: ΔE = -10 kJ/mol   activation energy 328 kJ/mol
→ OB(O)OC=C1CC1: ΔE = +2 kJ/mol   activation energy 336 kJ/mol
→ O/C=C1\CCOB1O: ΔE = 0 kJ/mol   activation energy 341 kJ/mol
From COC(=O)CC(O)(O)N(C)C
→ CNC.COC(=O)CC(=O)O: ΔE = +20 kJ/mol   activation energy 154 kJ/mol
→ CN(C)C(=O)O.COC(C)=O: ΔE = -38 kJ/mol   activation energy 229 kJ/mol
→ C=C(O)N(C)C.COC(=O)O: ΔE = +80 kJ/mol   activation energy 251 kJ/mol
→ CO/C(O)=C\C(O)(O)N(C)C: ΔE = +137 kJ/mol   activation energy 327 kJ/mol
→ COCC(O)(O)N(C)C.[C-]#[O+]: ΔE = +125 kJ/mol   activation energy 455 kJ/mol